Isomers by computed energy, kJ/mol (gas phase, no zero-point energy; best shapes found)

| isomer | energy |
|---|---|
| N=C1C=COC(=C=S)C1Br | 0 |
| S=C=C1OCCN=C=C1Br | 182 ± 3 |
| [NH-]C1=CCOC(C#[S+])=C1Br | 191 ± 9 |
| S=C=C1OCC2NC2=C1Br | 201 ± 3 |
| [O-]CC1[NH+]=C1C(Br)=C=C=S | 400 ± 9 |

| isomer | energy |
|---|---|
| CC/N=C(\O)C(=N)CCO | 0 |
| CC/N=C(O)/C(N)=C/CO | 7 ± 3 |
| CCN1C([O-])=C([NH3+])C1CO | 195 ± 3 |

| isomer | energy |
|---|---|
| COCC(C)CNC=N | 0 |
| COC[C@@H]1CN[C@H](N)C1 | 1 ± 3 |
| COCC(CN)CC=N | 45 ± 3 |
| COCC(C=N)C[CH-][NH3+] | 289 ± 3 |

| isomer | energy |
|---|---|
| CC/C(S)=C1/CSNC1=O | 0 |
| CCC(=S)C(=C=O)CSN | 79 ± 3 |
| CCC1(S)NSCC1=C=O | 89 ± 3 |
| CC1C(=O)C(CSN)=C1S | 91 ± 3 |
| CCC1=C(C=O)C(SN)S1 | 101 ± 3 |
| CCC1=C(C=O)CS(=N)S1 | 114 ± 3 |
| CC/C(S)=C1\C(=O)C1SN | 217 ± 3 |
| CCC([S-])C(=C=O)C[S+]=N | 291 ± 9 |